Calculated reactions, lowest barriers found (gas phase, electronic energies; products apart; ±0.7 kcal/mol)

**C/C=C(\C=C(\C)P)C(C)Cl**

| product | barrier (kcal/mol) | reaction energy (kcal/mol) |
|---|---|---|
| CC/C(=C\C(C)=P)C(C)Cl | 33 | 1 |
| C=CC(/C=C(/C)P)=C/C.Cl | 51 | 17 |
| CC/C(=C/C(C)=P)C(C)Cl | 52 | 1 |
| C=CCl.CC=C=CC(C)P | 74 | 43 |